Calculated reactions, lowest barriers found (gas phase, no zero-point energy; relative to separate molecules; from a machine-learned potential, ±0.04 eV)

reaction, barrier, reaction energy (eV)
CC1(F)OC1=O.N=C/C(S)=C/O>>C[C@]1(F)O[C@@]1(O)O/C=C(\S)C=N  1.77  -0.30
CC1(F)OC1=O.N=C/C(S)=C/O>>C[C@]1(F)O[C@H]1O[C@@H](O)C(S)=C=N  2.51  +0.29